Calculated reaction path (gas phase, no zero-point energy; machine-learned potential, ±0.6 kcal/mol)

CC(=C=O)C(N)(N)P → C/C(C(N)=O)=C(\N)P ([1,3] shift of a group)

17
reactant, positions in Å
C 0.48 -1.53 1.51
C 0.79 -0.53 0.42
C 2.01 -0.43 -0.06
O 3.12 -0.38 -0.44
C -0.29 0.30 -0.23
N 0.37 1.31 -1.06
N -1.18 0.78 0.82
P -1.35 -0.84 -1.29
H 0.10 -1.03 2.39
H 1.37 -2.08 1.78
H -0.28 -2.23 1.17
H -0.29 1.77 -1.67
H 0.78 2.02 -0.46
H -0.65 1.31 1.50
H -1.89 1.39 0.43
H -2.25 0.17 -1.73
H -0.55 -0.73 -2.45

17
transition state, 22.3 kcal/mol above the reactant
C 0.63 -1.62 1.46
C 0.55 -0.54 0.43
C 1.55 -0.02 -0.38
O 2.73 -0.22 -0.64
C -0.65 0.19 0.03
N 0.77 1.10 -1.03
N -1.31 0.91 0.96
P -1.76 -0.53 -1.27
H 0.29 -1.29 2.44
H 1.67 -1.92 1.55
H 0.05 -2.50 1.19
H 0.92 1.17 -2.03
H 0.98 2.00 -0.60
H -0.82 1.16 1.80
H -2.21 1.32 0.78
H -2.32 0.68 -1.77
H -0.79 -0.63 -2.27

17
product, -24.6 kcal/mol relative to the reactant
C 0.98 -0.70 1.64
C 0.39 -0.29 0.32
C 1.38 -0.11 -0.77
O 2.39 -0.79 -0.83
C -0.96 -0.18 0.20
N 1.13 0.86 -1.70
N -1.77 -0.41 1.31
P -2.00 -0.02 -1.31
H 0.93 0.11 2.37
H 2.01 -0.99 1.51
H 0.43 -1.55 2.06
H 1.89 1.07 -2.32
H 0.49 1.60 -1.48
H -1.38 -0.20 2.21
H -2.74 -0.18 1.21
H -1.88 1.38 -1.49
H -1.03 -0.33 -2.28

Changing bonds at start, saddle and product (Å; atoms numbered as listed): C5-N6 1.46, 1.99, 3.01; C3-N6 2.59, 1.52, 1.37


C/C=N/C(C)(O)C(C)C → CC(=O)C(C)C.CC=N

24
reactant, positions in Å
C 0.45 0.13 -3.34
C 0.67 -0.07 -1.87
N -0.24 -0.55 -1.13
C 0.01 -0.71 0.30
C 1.39 -1.25 0.62
O -0.91 -1.68 0.76
C -0.26 0.65 0.99
C -0.04 0.57 2.50
C -1.67 1.15 0.70
H -0.55 -0.20 -3.62
H 0.59 1.17 -3.60
H 1.19 -0.44 -3.90
H 1.64 0.24 -1.48
H 2.16 -0.50 0.50
H 1.60 -2.10 -0.03
H 1.41 -1.60 1.65
H -1.62 -1.69 0.10
H 0.46 1.36 0.57
H -0.68 -0.21 2.92
H -0.30 1.51 2.97
H 0.99 0.34 2.76
H -2.40 0.47 1.13
H -1.82 2.13 1.16
H -1.86 1.23 -0.37

24
transition state, 42.1 kcal/mol above the reactant
C 0.17 -0.36 -3.45
C 0.57 -0.16 -2.03
N -0.20 -0.41 -1.05
C 0.07 -0.59 0.46
C 1.48 -1.11 0.67
O -0.90 -1.53 0.61
C -0.19 0.75 1.16
C -0.06 0.58 2.67
C -1.58 1.29 0.83
H -0.82 -0.80 -3.51
H 0.17 0.60 -3.96
H 0.89 -1.00 -3.95
H 1.56 0.22 -1.80
H 2.24 -0.35 0.46
H 1.65 -1.97 0.03
H 1.59 -1.42 1.70
H -1.08 -1.11 -0.76
H 0.56 1.47 0.81
H -0.71 -0.23 3.00
H -0.35 1.49 3.19
H 0.96 0.33 2.97
H -2.33 0.57 1.14
H -1.76 2.23 1.34
H -1.71 1.46 -0.24

24
product, 5.6 kcal/mol relative to the reactant
C -0.09 -0.37 -4.13
C 0.60 0.43 -3.06
N 0.45 0.31 -1.80
C 0.11 -0.78 1.05
C 1.54 -1.24 1.05
O -0.77 -1.43 0.51
C -0.19 0.54 1.74
C -0.31 0.29 3.24
C -1.45 1.19 1.19
H -0.76 -1.10 -3.69
H -0.65 0.29 -4.78
H 0.65 -0.88 -4.74
H 1.30 1.19 -3.40
H 2.07 -0.65 0.31
H 1.60 -2.29 0.79
H 2.02 -1.06 2.02
H -0.22 -0.43 -1.59
H 0.67 1.19 1.57
H -1.17 -0.35 3.45
H -0.46 1.23 3.77
H 0.58 -0.19 3.65
H -2.31 0.54 1.34
H -1.63 2.14 1.69
H -1.35 1.38 0.12

Changing bonds at start, saddle and product (Å; atoms numbered as listed): N3-C4 1.46, 1.54, 3.07; O6-H17 0.96, 1.44, 2.39; N3-H17 2.17, 1.16, 1.02